[1,5] hydrogen shift, calculated (electronic energies, gas phase; closed-shell steps only; machine-learned potential, ±0.03 eV)

reaction energy, barrier in eV
S=C=NC(=C=S)C1=NC1 | S=C=N/C(C=S)=C1C=N/1 | 0.17 | 3.00
N#CC1=C(S)CNC1 | N=C=C1CNC=C1S | 1.09 | 4.32
C=C(CC)NC(=S)C=O | CC/C(C)=[NH+]/C([S-])=C=O | 1.51 | 2.28
C=CC1=C(C)OCC1C | C=C1OCC(C)/C1=C/C | 0.19 | 1.79
CCCC1=C(C(=O)F)C1 | CC/C=C1\C\C1=C(\O)F | 0.81 | 2.12
C#C/C=C(/N)COC(C)=S | C=C=C/C(N)=C/OC(C)=S | -0.02 | 2.11
SC1=C2CCN=C2CO1 | SC1OCC2=C1CC=N2 | 0.24 | 3.69
C=C/C(=N\CO)OC | C/C=C(\N=C\O)OC | -0.10 | 1.48
C=C(C=C=N)CS | C/C(=C\C#N)CS | -1.14 | 1.81
C/C(O)=C(C)/C(C)=C(/N)F | CC(=O)/C(C)=C(/C)C(N)F | -0.43 | 1.40